Lowest calculated barriers found (gas phase, no zero-point energy; products apart; closed-shell steps only; from a machine-learned potential, ±0.8 kcal/mol)

reaction, reaction energy, barrier (kcal/mol)
CC(=O)N[C@H]1CCC[C@@H](OS(C)(=O)=O)C1 >> C/C(O)=N\[C@H]1CCC[C@@H](OS(C)(=O)=O)C1  12.5  45.0
CC(=O)N[C@H]1CCC[C@@H](OS(C)(=O)=O)C1 >> C=S(=O)(O)OC1CCCC(NC(C)=O)C1  44.5  69.5
CC(=O)N[C@H]1CCC[C@@H](OS(C)(=O)=O)C1 >> C.CS(=O)(=O)O[C@@H]1CCC[C@H](N=C=O)C1  14.6  92.2
CC(=O)N[C@H]1CCC[C@@H](OS(C)(=O)=O)C1 >> CC(=O)NC1CCCC(=O)C1.C[SH](=O)=O  25.9  99.3
CP(C)(=O)[C@H]1CCC[C@@H](C(N)=O)C1 >> C=P(C)(O)C1CCCC(C(N)=O)C1  36.5  56.6
CP(C)(=O)C1CCCCC1 >> C=P(C)(O)C1CCCCC1  36.5  56.8
CP(C)(=O)C1CCCCC1 >> CP(C)(O)=C1CCCCC1  41.2  60.2
CP(C)(=O)C1CCCCC1 >> CP1(C)(O)C2CCC1CC2  49.1  70.0
CP(C)(=O)C1CCCCC1 >> CP1(C)(O)C2CCCCC21  75.2  75.8
CP(C)(=O)C1CCCCC1 >> C.C[P+]([O-])=C1CCCCC1  41.7  100.7